Partners for C=CC(=O)CC: lowest computed barriers found (gas phase, electronic energies; relative to separate molecules)

pyridine: CCC(=O)[C@@H]1C[C@@H]2C=C[C@H]1C=N2, barrier 104 ± 4 kJ/mol, ΔE -18 ± 4 kJ/mol
hydrogen fluoride: CC/C(O)=C/CF, barrier 96 ± 2 kJ/mol, ΔE -9 ± 2 kJ/mol
phenol: CCC(=O)[C@@H]1C[C@@H]2C=C[C@H]1C=C2O, barrier 135 ± 2 kJ/mol, ΔE 13 ± 2 kJ/mol
ethanol: C=CC(O)(CC)OCC, barrier 148 ± 2 kJ/mol, ΔE -37 ± 2 kJ/mol
nitrone: CCC(=O)C1CCN(C)O1, barrier 23 ± 3 kJ/mol, ΔE -135 ± 3 kJ/mol
ozone: CCC(=O)C1COOO1, barrier 14 ± 2 kJ/mol, ΔE -223 ± 2 kJ/mol
methyl hydroperoxide: CCC(=O)C(CO)OC, barrier 124 ± 2 kJ/mol, ΔE -303 ± 2 kJ/mol
hydrazine: CC/C(O)=C/CNN, barrier 69 ± 2 kJ/mol, ΔE -55 ± 2 kJ/mol
1,3-butadiene: C=CC1CCC=C(CC)O1, barrier 102 ± 2 kJ/mol, ΔE -104 ± 2 kJ/mol